[1,5] hydrogen shift: 6 computed examples (gas phase, electronic energies; closed-shell steps only; from a machine-learned potential)

reaction energy in eV
C=C/C(F)=C(\P)N=O>>C/C=C(\F)C(=P)N=O  +0.07 ± 0.09
C=C1CC2=C(C=CC2)O1>>C=C1CC2=CCC=C2O1  -0.13 ± 0.02
CC1=CCN(C)C(C)=C1CF>>C=C1C(CF)=C(C)CCN1C  +0.05 ± 0.03
C/N=C\C=C(\C)P(C)C>>C=C(/C=C/NC)P(C)C  -0.03 ± 0.03
N/C(=C\Cl)C1=CN1>>N/C(CCl)=C1C=N\1  -0.63 ± 0.02
O=CCC(CC=O)c1cccs1>>O=CCC(CC=O)=C1C=CCS1  +0.58 ± 0.04